Calculated reaction energies (gas phase, electronic energies; relative to separate molecules; products apart, ions in contact; closed-shell steps only)

# CC(C)COC(C)(Cl)BN

| product | reaction energy (kcal/mol) | kind |
|---|---|---|
| C=C(BN)OCC(C)C.Cl | 15.7 ± 0.7 | loss of hydrogen chloride |
| CC(C)COBC(C)(N)Cl | -3.7 ± 0.7 |  |
| C=C(C)C.CC(O)(Cl)BN | 13.5 ± 0.7 |  |
| B=N.CC(C)COC(C)Cl | 33.3 ± 0.7 |  |

* * *

# CCCC(/C=C/O)C(C)=O

| product | reaction energy (kcal/mol) | kind |
|---|---|---|
| CCCC1=C(C)OC(O)C1 | -7.7 ± 0.4 |  |
| C=C(O)C(/C=C/O)CCC | 12.5 ± 0.4 | [1,3] hydrogen shift |
| C.CCCC(=C=O)/C=C/O | 24.9 ± 0.4 | loss of methane |
| CC[C@@H]1O[C@H](C)[C@@H]1/C=C/O | 19.8 ± 0.4 |  |

* * *

# CC(=O)CN=C=[NH+]C(C)=O

| product | reaction energy (kcal/mol) | kind |
|---|---|---|
| CC(=O)CN=C=NC(C)=[OH+] | -7.0 ± 0.7 | [1,3] hydrogen shift |
| CC(=O)[NH2+]C#[N+]/C=C(/C)[O-] | 48.4 ± 0.7 | [1,4] hydrogen shift |

* * *

# C=NC(C)CN.S=C1C/C1=C/Br

| product | reaction energy (kcal/mol) | kind |
|---|---|---|
| C[C@@H](CN)N1C[C@@H](Br)C2=C(C2)S1 | -15.3 ± 0.8 | [4+2] cycloaddition |
| C=[NH+]C(C)CN.[S-]C1=CC/1=C/Br | 4.4 ± 0.8 | hydrogen transfer between molecules |
| CC(CN)/N=C/SC1=C(CBr)C1 | -22.6 ± 0.9 | addition |
| C=N[C@@H](CN)C[C@@H](Br)C1=C(S)C1 | -21.7 ± 0.9 | addition |

* * *

# CC(F)S.CC1SC1=C=O

| product | reaction energy (kcal/mol) | kind |
|---|---|---|
| CC(F)S/C([O-])=C1/[SH+]C1C | 4.8 ± 0.7 | addition |
| C[C@@H](F)SC(=O)[C@@H]1S[C@@H]1C | -46.3 ± 0.7 | addition |
| C[C@@H](F)S/C(O)=C1\S[C@@H]1C | -23.0 ± 0.7 | addition |
| C[C@@H](F)S/C(O)=C1/S[C@@H]1C | -23.9 ± 0.7 | addition |

* * *

# C=CB([O-])C=[NH2+].C[C@@H]1O[Si@@H]1Br

| product | reaction energy (kcal/mol) | kind |
|---|---|---|
| C=CB1O[C@@H](C)[Si@@H](Br)O[C@H]1N | -67.6 ± 0.8 |  |
| C=CB1O[C@H]1N[C@@H](C)[Si@H](O)Br | -43.2 ± 0.8 |  |

* * *

# COCC(=[NH2+])OC(C)=O

| product | reaction energy (kcal/mol) | kind |
|---|---|---|
| CO/C=C(\N)OC(C)=[OH+] | 25.0 ± 0.6 | [1,5] hydrogen shift |
| COCC(=O)[NH2+]C(C)=O | 23.4 ± 0.6 | [1,3] shift of a group |
| CC(=O)OCOCC=[NH2+] | 2.3 ± 0.6 |  |
| COCC(=N)OC(C)=[OH+] | 27.5 ± 0.6 | [1,5] hydrogen shift |
| COC(C)=O.[NH2+]=C1CO1 | 47.3 ± 0.6 |  |
| C.COC=C=[NH2+].O=C=O | 39.9 ± 0.7 |  |
| C=[O+]C.CC(=O)OC=N | 45.6 ± 0.6 |  |

* * *

# C[C@@H](N)C[C@@]1(O)C=NCC1=S

| product | reaction energy (kcal/mol) | kind |
|---|---|---|
| C[C@@H](N)C[C@@]1(O)C=[NH+]C=C1[S-] | 12.7 ± 0.8 | [1,2] hydrogen shift |
| CC(N)CC1=CN=CC1=S.O | 13.1 ± 0.8 | loss of water |
| C=CCC1(O)C=NCC1=S.N | 19.9 ± 0.8 | loss of ammonia |

* * *

# CC(=S)N1ON1C.FC1=NCC1Br

| product | reaction energy (kcal/mol) | kind |
|---|---|---|
| CC(SN1CC(Br)=C1F)N1ON1C | 3.3 ± 0.9 | addition |

* * *

# C=C=CC(N)O.Cn1onc(N)c1=N

| product | reaction energy (kcal/mol) | kind |
|---|---|---|
| Cn1on(C/C=C\C(N)O)c(=N)c1=N | -15.3 ± 1.0 | addition |

* * *

# NC1CCC(N=O)=N1

| product | reaction energy (kcal/mol) | kind |
|---|---|---|
| N.O=NC1=CCC=N1 | 17.0 ± 0.6 | loss of ammonia |
| NC1CCN([O-])C#[N+]1 | 37.6 ± 0.6 | [1,2] shift of a group |
| N.O=NC1=NC=CC1 | 16.1 ± 2.1 | loss of ammonia |
| NC1=N/C(=N/O)CC1 | -33.2 ± 0.6 | [1,5] hydrogen shift |
| C=C(N=O)/N=C(\C)N | 1.6 ± 0.6 |  |
| CC/C(N=O)=N\C=N | 14.9 ± 0.6 |  |

* * *

# N#CC1SC1=O.OCSC#CF

| product | reaction energy (kcal/mol) | kind |
|---|---|---|
| N#CC(C([O-])=S)C(F)=C=[S+]CO | -6.6 ± 2.2 |  |
| N#CC(S)C(=O)OCSC#CF | -33.3 ± 0.8 |  |